Addition, calculated barrier and reaction energy (gas phase, electronic energies; relative to separate molecules; closed-shell steps only; machine-learned potential)

(barrier, reaction energy; kJ/mol)
C=C(NO)SN.COC(=S)CP | C=C(SN)N(O)C(S)(CP)OC | 269 ± 9 | 12 ± 4
C=CCOC.c1ccncc1 | CO/C=C/CC1C=CC=NC1 | 210 ± 3 | 15 ± 3
C=COc1ccccc1.F | C=COC1=CC=CC(F)C1 | 248 ± 3 | 77 ± 3
C=Cc1ccncc1.[SiH4] | C=CC1([SiH3])C=CNC=C1 | 248 ± 3 | 22 ± 3
C=CCC=C.c1cc[nH]c1 | C=CCCCc1cc[nH]c1 | 400 ± 3 | -104 ± 3
C=C/C=C/OC.C=CS(C)=O | C=C/C(=C/OC)C[CH-][S+](C)O | 230 ± 3 | 5 ± 3